Computed activation energies (gas phase, no zero-point energy; from a machine-learned potential, ±0.02 eV)

From C=NC(O)(Cl)CP
- C=NC(=O)CP.Cl: activation energy 0.83 eV  (loss of hydrogen chloride)
- C=N.O=C(Cl)CP: activation energy 1.73 eV
- C/N=C(/O)Cl.C=P: activation energy 1.87 eV
- C=N/C(Cl)=C/P.O: activation energy 3.01 eV  (loss of water)
- OC1(Cl)CPCN1: activation energy 3.11 eV